Easiest reactions found, calculated (gas phase, no zero-point energy; relative to separate molecules; products apart, ions in contact)

**CC(=C(O)O)C(C)(C)N**

| product | reaction energy (kcal/mol) | barrier (kcal/mol) |
|---|---|---|
| CC(C(=O)O)C(C)(C)N | -18.9 ± 0.6 | 32.3 ± 0.6 |
| CC(=C=O)C(C)(C)N.O | 18.3 ± 0.6 | 55.3 ± 0.6 |
| C[C-]1C(C)(C)[NH2+]C1(O)O | 63.4 ± 0.6 | 68.1 ± 0.6 |
| C=C(C)C(C)=C(O)O.N | 19.2 ± 0.6 | 84.5 ± 0.6 |
| CC(C)=N.CC=C(O)O | 22.9 ± 0.6 | 97.6 ± 0.6 |

**CC[Si](C)(C#CC=O)CCO**

| product | reaction energy (kcal/mol) | barrier (kcal/mol) |
|---|---|---|
| CC[Si]1(C)CCO/C1=C/C=O | -24.3 ± 0.8 | 54.5 ± 0.8 |
| C=CO.CC[SiH](C)C#CC=O | 29.0 ± 0.8 | 83.1 ± 0.8 |
| CC[Si]1(C)C=C(C=O)OCC1 | -24.5 ± 0.8 | 85.5 ± 2.1 |
| C=O.CC[Si](C)(C)C#CC=O | 16.6 ± 0.8 | 89.8 ± 0.8 |

**C[C@H](NN)[C@@H]1NP1C**

| product | reaction energy (kcal/mol) | barrier (kcal/mol) |
|---|---|---|
| C[P-]/[NH+]=C/C(C)NN | 12.0 ± 0.6 | 31.7 ± 0.6 |
| C=P[C@@H](N)[C@H](C)NN | 6.4 ± 0.6 | 58.1 ± 0.6 |
| C/C=C/[NH+]=P/C.[NH-]N | 38.0 ± 2.1 | 60.2 ± 2.1 |
| CC(=N)C1NP1C.N | -17.6 ± 0.6 | 74.3 ± 0.6 |

**C=CC[SiH2]C.CNCSCF**

| product | reaction energy (kcal/mol) | barrier (kcal/mol) |
|---|---|---|
| C=CC[SiH](C)F.CNCSC | -56.6 ± 0.8 | 51.1 ± 0.8 |
| C[SiH2]CCCN(C)CSCF | -19.2 ± 0.8 | 57.0 ± 0.8 |
| C[SiH2]CC(C)N(C)CSCF | -22.4 ± 0.8 | 75.6 ± 0.8 |
| C[SiH2]CCCCNCSCF | -23.0 ± 0.8 | 95.3 ± 0.8 |

**C/C(O)=N/C(C)(F)Br**

| product | reaction energy (kcal/mol) | barrier (kcal/mol) |
|---|---|---|
| Br.CC(=O)/N=C(/C)F | 8.9 ± 0.6 | 9.8 ± 0.6 |
| Br.CC(=O)/N=C(\C)F | 8.9 ± 0.6 | 10.2 ± 0.6 |

**CCN(O)C(=S)CC=S**

| product | reaction energy (kcal/mol) | barrier (kcal/mol) |
|---|---|---|
| CCN(O)/C(S)=C\C=S | 14.0 ± 0.7 | 50.5 ± 0.7 |
| CC/N=C1/CC(O)SS1 | -42.3 ± 0.6 | 51.8 ± 0.6 |
| C=C.O/N=C(\S)CC=S | 27.8 ± 0.6 | 54.2 ± 0.6 |
| C=C.O/N=C(/S)CC=S | 30.9 ± 0.6 | 55.4 ± 0.6 |
| CC[N+](=O)C(=S)CC[S-] | 32.5 ± 2.1 | 58.1 ± 2.1 |
| C/C=N/C(=S)CC=S.O | -13.2 ± 0.6 | 70.2 ± 0.7 |